Computed reactions and their energies (gas phase, electronic energies; reactants and products apart; closed-shell steps only; ±2 kJ/mol)

reaction, reaction energy (kJ/mol)
O=C(O)CC(F)Cl>>Cl.O=C(O)/C=C/F,75
O=C(O)CC(F)Cl>>F.O=C(O)/C=C/Cl,55
O=C(O)CC(F)Cl>>OC(O)=CC(F)Cl,100
O=C(O)CC(F)Cl>>C=CCl.O=C(O)F,85
O=C(O)CC(F)Cl>>C=CF.O=C(O)Cl,119
O=C(O)CC(F)Cl>>CC(F)Cl.O=C=O,-33
O=C(O)CC(F)Cl>>O.O=C=CC(F)Cl,161
O=C(O)CC(F)Cl>>O=C(O)C(F)CCl,22
C/C=C1/C=NC1.SC1=CON1Cl>>C/C=C1\CN[C@H]1[C@H]1ON(Cl)C1=S,-138
C/C=C1/C=NC1.SC1=CON1Cl>>CCC1(SC2=CON2Cl)C=NC1,-100
OB(O)C(F)Cl>>OB(F)C(O)Cl,-26
OB(O)C(F)Cl>>OB(Cl)C(O)F,45
OB(O)C(F)Cl>>F.OB1OC1Cl,182
OB(O)C(F)Cl>>Cl.OB1OC1F,194
OB(O)C(F)Cl>>FCCl.O=BO,105